Computed activation energies (electronic energies, gas phase; relative to separate molecules; machine-learned potential, ±0.5 kcal/mol)

{
 "reactant": "C#CCC1=CCC1.C=[O+][O-]",
 "reactions_kcal_mol": [
  {
   "product": "C#CC[C@]12CC[C@H]1OOC2",
   "barrier": 0.1,
   "type": "[3+2] cycloaddition"
  },
  {
   "product": "C1=C(CC2=CCOO2)CC1",
   "barrier": 1.7,
   "type": "[3+2] cycloaddition"
  },
  {
   "product": "C1=C(CC2=COOC2)CC1",
   "barrier": 2.2,
   "type": "[3+2] cycloaddition"
  },
  {
   "product": "C1=C(CC2=CO2)CC1.C=O",
   "barrier": 17.0
  }
 ]
}